Isomers by computed energy, eV (gas phase, no zero-point energy; best shapes found)

isomer,energy
CSc1ccccc1,0.00
C1=CC2(C=CC1)CS2,1.19 ± 0.02
C=[S+][C-]1C=CC=CC1,2.41 ± 0.02
CSC1=C=CC=CC1,3.07 ± 0.02

---

isomer,energy
C=C1N=CC=C1Cl,0.00
ClC1=C2CN2C=C1,1.92 ± 0.02
ClC1=CCN2C=C12,3.64 ± 0.02

---

isomer,energy
CCB(Br)/C(C)=C(\CC)CO,0.00
CCBC(C)(Br)/C(=C/O)CC,1.23 ± 0.03
C=C(Br)C(BCC)(CC)CO,1.57 ± 0.03
CCB1[C@@](CC)(CO)[C@]1(C)Br,1.81 ± 0.03

---

isomer,energy
C=C=C(C#N)CC,0.00
C=C=C1CCC1=N,0.90 ± 0.02
C#CC(=C=N)CC,1.13 ± 0.02

---

isomer,energy
COC(=O)C(O)CC=O,0.00
COC(=O)C(O)/C=C\O,0.19 ± 0.02
CO[C@@]1(O)OC=C[C@@H]1O,0.64 ± 0.02
COC1=C(O)CC(O)O1,1.10 ± 0.02
CO/C(O)=C(\O)CC=O,1.10 ± 0.02
CO[C@@]1(O)O[C@H]1CC=O,1.43 ± 0.02

---

isomer,energy
CCCN(Br)N=O,0.00
ON1CCCN1Br,0.30 ± 0.02
O=NCCCNBr,0.41 ± 0.02